Calculated reaction path (gas phase, no zero-point energy; machine-learned potential, ±0.05 eV)

SCOC1=CC1 → C=S.O=C1CC1

Reactant (Å):
S 1.187 -1.031 -2.087
C 1.584 -0.725 -0.357
O 1.108 0.522 0.142
C -0.192 0.501 0.420
C -1.325 -0.119 0.495
C -1.280 1.361 0.911
H -0.103 -1.325 -1.890
H 1.207 -1.533 0.266
H 2.667 -0.678 -0.298
H -1.956 -0.979 0.385
H -1.325 1.616 1.966
H -1.712 2.108 0.251

Transition state (Å), 1.29 eV above it:
S 0.843 -0.982 -1.871
C 1.673 -0.832 -0.329
O 1.171 0.394 0.500
C -0.089 0.410 0.630
C -1.185 -0.245 0.150
C -1.263 1.273 0.537
H -0.616 -0.526 -0.960
H 1.532 -1.665 0.357
H 2.719 -0.575 -0.436
H -1.826 -1.066 0.413
H -1.743 1.529 1.473
H -1.355 2.004 -0.257

Product (Å), at -0.37 eV:
S 1.336 0.543 -1.972
C 2.468 -0.057 -0.994
O 0.616 0.246 1.610
C -0.412 0.094 1.012
C -1.321 -0.840 0.344
C -1.629 0.697 0.473
H -1.056 -1.200 -0.639
H 2.237 -0.360 0.023
H 3.495 -0.162 -1.325
H -1.910 -1.513 0.951
H -2.412 0.991 1.157
H -1.544 1.282 -0.431

Changing bonds at start, saddle and product (Å; atoms numbered as listed): S1-H7 1.34, 1.78, 3.25; C2-O3 1.42, 1.56, 3.21; C5-H7 2.94, 1.28, 1.08


C#COC#CC=O → O=CC1=C=[O+][C-]=C1 (ring closure (ring of 5))

Reactant (Å):
C 3.055 0.445 -0.117
C 1.955 0.684 -0.522
O 0.772 1.001 -1.030
C -0.265 0.435 -0.460
C -1.247 -0.060 0.031
C -2.459 -0.622 0.578
O -2.480 -1.395 1.507
H 4.024 0.224 0.254
H -3.383 -0.292 0.082

Transition state (Å), 2.30 eV above it:
C 1.491 0.174 0.042
C 1.569 0.992 -0.929
O 0.512 1.468 -1.615
C -0.584 0.928 -1.083
C -0.545 0.107 -0.093
C -1.287 -0.727 0.827
O -0.761 -1.398 1.687
H 1.956 -0.417 0.801
H -2.378 -0.708 0.688

Product (Å), at 0.43 eV:
C 1.203 0.125 0.069
C 1.487 0.992 -0.939
O 0.424 1.489 -1.646
C -0.579 0.867 -1.007
C -0.214 0.035 0.027
C -1.173 -0.718 0.827
O -0.861 -1.449 1.738
H 1.914 -0.353 0.716
H -2.228 -0.569 0.538

Changing bonds at start, saddle and product (Å; atoms numbered as listed): C1-C5 4.33, 2.04, 1.42